Calculated barriers (gas phase, electronic energies; closed-shell steps only; from a machine-learned potential, ±0.6 kcal/mol)

reactant: CC(C)C(C)(C)C(=[CH2:1])[NH2:2]
product: CC(C)C(C)(C)C([CH3:1])=[NH:2]
bonds: broken N2–H3; formed C1–H3
barrier: 61.6 kcal/mol

reactant: CC(C)C(C)(C)C(=[CH2:1])[NH2:2]
product: CC(C)C(C)(C)C(=[CH-:1])[NH3+:2]
bonds: broken C1–H3; formed N2–H3
barrier: 74.6 kcal/mol

reactant: CC(C)[C:2](C)(C(N)=[CH2:1])[CH3:3]
product: CC(C)/[C:2](C)=C(\N)[CH2:1][CH3:3]
bonds: broken C2–C3; formed C1–C3
barrier: 102.5 kcal/mol

reactant: CC(C(C)(C)[C:2](N)=[CH2:1])[CH3:3]
product: C[C@@H]1C(C)(C)[C@H:2](N)[CH2:1][CH2:3]1
bonds: broken C3–H4; formed C1–C3, C2–H4
barrier: 111.5 kcal/mol

* * *

reactant: C[O:1][CH:2](C)[N:3](CCBr)[SiH3:4]
product: C/[CH:2]=[N:3]/CCBr.C[O:1][SiH3:4]
bonds: broken O1–C2, N3–Si4; formed O1–Si4
barrier: 31.4 kcal/mol

reactant: COC(C)N([SiH3])[CH2:1][CH2:2][Br:3]
product: COC(C)N([SiH3])[CH:1]=[CH2:2].[BrH:3]
bonds: broken C1–H4, C2–Br3; formed Br3–H4
barrier: 57.1 kcal/mol

reactant: CO[CH:1](C)[N:2](CCBr)[SiH3:3]
product: CO/[C:1](C)=[N:2]\CCBr.[SiH4:3]
bonds: broken C1–H4, N2–Si3; formed Si3–H4
barrier: 68.1 kcal/mol

reactant: COC(C)N(C[CH2:2][Br:3])[SiH3:1]
product: COC(C)N(C[CH3:2])[SiH2:1][Br:3]
bonds: broken Si1–H4, C2–Br3; formed Si1–Br3, C2–H4
barrier: 69.8 kcal/mol

reactant: COC(C)[N:1]([SiH3])[CH2:2][CH2:3]Br
product: Br[CH:3]=[CH2:2].COC(C)[NH:1][SiH3]
bonds: broken N1–C2, C3–H4; formed N1–H4
barrier: 70.9 kcal/mol

reactant: CO[CH:1]([CH3:2])[N:3]([SiH3])CCBr
product: CO[CH:1]=[CH2:2].[SiH3][NH:3]CCBr
bonds: broken C1–N3, C2–H4; formed N3–H4
barrier: 73.6 kcal/mol